Lowest calculated barriers found (electronic energies, gas phase; reactants and products apart; closed-shell steps only)

**CC/C(O)=N\C1(Cl)CN1**
* CCC(=O)NC1(Cl)CN1, activation energy 141 ± 3 kJ/mol, ΔE -46 ± 3 kJ/mol
* CCC(O)(Cl)/N=C1\CN1, activation energy 142 ± 3 kJ/mol, ΔE 58 ± 3 kJ/mol
* C/C=C(O)/N=C(/Cl)CN, activation energy 189 ± 3 kJ/mol, ΔE -7 ± 3 kJ/mol
* CC/C(O)=N\C(=N)CCl, activation energy 199 ± 3 kJ/mol, ΔE -102 ± 3 kJ/mol
* CCC(O)/N=C(/Cl)C=N, activation energy 216 ± 3 kJ/mol, ΔE -10 ± 3 kJ/mol

**CCC1(C(C)=O)CC=C1F**
* C=C/C(F)=C(\CC)C(C)=O, activation energy 171 ± 3 kJ/mol, ΔE -43 ± 3 kJ/mol
* C=C=O.CCC1=C(F)CC1, activation energy 284 ± 3 kJ/mol, ΔE 113 ± 3 kJ/mol
* CC=O.CCC1=CC=C1F, activation energy 351 ± 3 kJ/mol, ΔE 275 ± 3 kJ/mol

**CC1C(C=O)=NC1(C)C**
* C/C=C(\C=O)N=C(C)C, activation energy 144 ± 3 kJ/mol, ΔE -23 ± 3 kJ/mol
* C/C=C(/C=O)N=C(C)C, activation energy 166 ± 3 kJ/mol, ΔE -41 ± 3 kJ/mol

**O[SiH2]/C(O)=C/N(S)CCS**
* O=C(/C=N/CCS)[SiH2]O.S, activation energy 143 ± 3 kJ/mol, ΔE -3 ± 3 kJ/mol
* C=S.CN(S)/C=C(\O)[SiH2]O, activation energy 333 ± 3 kJ/mol, ΔE 114 ± 3 kJ/mol

**CC(Cl)(C=O)C1CC1**
* C/C(C=O)=C\CCCl, activation energy 253 ± 2 kJ/mol, ΔE -43 ± 2 kJ/mol
* C/C(Cl)=C/CCC=O, activation energy 280 ± 2 kJ/mol, ΔE -30 ± 2 kJ/mol
* C=CCC(C)(Cl)C=O, activation energy 287 ± 9 kJ/mol, ΔE -23 ± 2 kJ/mol
* C=C(C)C(C)(Cl)C=O, activation energy 316 ± 9 kJ/mol, ΔE -28 ± 2 kJ/mol
* C=C(Cl)C1CC1.[C-]#[O+].[H][H], activation energy 337 ± 2 kJ/mol, ΔE 155 ± 2 kJ/mol
* C=C(Cl)C1CC1.C=O, activation energy 347 ± 2 kJ/mol, ΔE 134 ± 2 kJ/mol

**CCSC(S)Br.N=C1CP1**
* CCSC(Br)SPC[C]N, activation energy 167 ± 9 kJ/mol, ΔE -51 ± 3 kJ/mol

**C=C1OC1(C)/N=C(/O)S**
* C=C(O)/C(C)=N\C(O)=S, activation energy 21 ± 3 kJ/mol, ΔE -115 ± 3 kJ/mol
* C=C1OC1(C)NC(=O)S, activation energy 147 ± 3 kJ/mol, ΔE -53 ± 3 kJ/mol

**CC1(C(O)C#CCCl)CC1**
* C=C1CC1.OC=C=CCCl, activation energy 280 ± 3 kJ/mol, ΔE 153 ± 3 kJ/mol
* CC[C@]1(C)O[C@H]1C#CCCl, activation energy 288 ± 3 kJ/mol, ΔE 3 ± 3 kJ/mol
* CCC(C)C(=O)C#CCCl, activation energy 293 ± 3 kJ/mol, ΔE -79 ± 3 kJ/mol
* C#CCCl.CC1(C=O)CC1, activation energy 301 ± 3 kJ/mol, ΔE 54 ± 3 kJ/mol
* C=C[C@H](C)[C@@H](O)C#CCCl, activation energy 302 ± 9 kJ/mol, ΔE -22 ± 3 kJ/mol
* C[C@]12C[C@H]1[C@@H](CCl)C=C2O, activation energy 330 ± 3 kJ/mol, ΔE -155 ± 3 kJ/mol

**C=C(C)[C@H](F)[C@@H](F)NO**
* C=C(C)C(F)/C=N\O.F, activation energy 195 ± 3 kJ/mol, ΔE 18 ± 3 kJ/mol
* CC1(C)[C@H](F)[C@@H](F)N1O, activation energy 238 ± 3 kJ/mol, ΔE -4 ± 3 kJ/mol
* CC1(C)ON[C@H](F)[C@H]1F, activation energy 241 ± 3 kJ/mol, ΔE -53 ± 3 kJ/mol
* C=C(C)C(F)C(=N)F.O, activation energy 271 ± 3 kJ/mol, ΔE -127 ± 3 kJ/mol
* C[C@@H]1CN(O)[C@H](F)[C@H]1F, activation energy 272 ± 9 kJ/mol, ΔE -56 ± 3 kJ/mol
* C[C@H]1CN(O)[C@H](F)[C@H]1F, activation energy 281 ± 9 kJ/mol, ΔE -57 ± 3 kJ/mol
* C=C(C)/C=C(/F)NO.F, activation energy 286 ± 3 kJ/mol, ΔE 51 ± 3 kJ/mol

**CCC1(C)C(=N)CC1=O**
* C=C.CC1=C(O)CC1=N, activation energy 256 ± 3 kJ/mol, ΔE 144 ± 3 kJ/mol
* CCC1(C)C(=O)C=C1N, activation energy 318 ± 3 kJ/mol, ΔE -25 ± 3 kJ/mol
* CCC1(C)C(=N)C=C1O, activation energy 322 ± 3 kJ/mol, ΔE 34 ± 3 kJ/mol
* CCC(C)C(=N)C=C=O, activation energy 325 ± 3 kJ/mol, ΔE -11 ± 3 kJ/mol
* CCC(C)C(=O)CC#N, activation energy 354 ± 3 kJ/mol, ΔE -77 ± 3 kJ/mol

**C=CC(=O)/C(=C/O)C[SiH3]**
* C=CC1O[SiH2]C/C1=C\O, activation energy 200 ± 3 kJ/mol, ΔE -108 ± 3 kJ/mol
* C/C=C1\O[SiH2]C\C1=C/O, activation energy 216 ± 3 kJ/mol, ΔE -138 ± 3 kJ/mol
* C=CC1=C(CO)C[SiH2]O1, activation energy 259 ± 3 kJ/mol, ΔE -122 ± 3 kJ/mol
* C=C/C(O)=C(\C=[OH+])C[SiH2-], activation energy 260 ± 9 kJ/mol, ΔE 226 ± 9 kJ/mol
* C=CC(=O)C(C=O)C[SiH3], activation energy 278 ± 3 kJ/mol, ΔE 4 ± 3 kJ/mol

**CSC(=S)S.SC1CC=CC1**
* CSC(=S)S[C@H]1CC[C@H](S)C1, activation energy 73 ± 3 kJ/mol, ΔE -103 ± 3 kJ/mol
* CSC(S)(S)[C@H]1C=C[C@H](S)C1, activation energy 147 ± 3 kJ/mol, ΔE -33 ± 3 kJ/mol
* CSC(=S)S[C@H]1CC[C@@H](S)C1, activation energy 177 ± 3 kJ/mol, ΔE -104 ± 3 kJ/mol
* CSC(=S)SC1CC=CC1.S, activation energy 182 ± 3 kJ/mol, ΔE -23 ± 3 kJ/mol
* CS[C@H]1C[C@@H](S)C[C@H]1C(=S)S, activation energy 199 ± 9 kJ/mol, ΔE -68 ± 3 kJ/mol
* CS.S=C(S)SC1CC=CC1, activation energy 200 ± 3 kJ/mol, ΔE 0 ± 3 kJ/mol